Calculated reactions, lowest barriers found (electronic energies, gas phase; products apart; ±3 kJ/mol)

From CC[C@@H](CN)O[C@H](C)Cl
  C=COC(CC)CN.Cl   energy change 97 kJ/mol, barrier 163 kJ/mol
  C/C=C\CN.CC(O)Cl   energy change 82 kJ/mol, barrier 268 kJ/mol
  CCC(CN)OCCCl   energy change 32 kJ/mol, barrier 297 kJ/mol
  CC(O)Cl.CC/C=C\N   energy change 60 kJ/mol, barrier 308 kJ/mol
  C=CCl.CCC(O)CN   energy change 93 kJ/mol, barrier 321 kJ/mol
  C=N.CCCOC(C)Cl   energy change 107 kJ/mol, barrier 454 kJ/mol